Isomers by computed energy, eV (gas phase, no zero-point energy; best shapes found; ±0.02 eV)

C=CC(C)PC=O  0.00
C/C=C\CC(O)=P  0.07
C=C[C@@H]1C[C@@H](O)P1  0.26